Reactions found by calculation (electronic energies, gas phase; products apart; closed-shell steps only; ±3 kJ/mol)

CC[CH:1]([OH:2])[O:3]N(C)CBr>>CC[CH:1]=[O:2].CN(CBr)[OH:3]
broken C1–O3, O2–H4; formed O3–H4
barrier 199 kJ/mol, ΔE = 65 kJ/mol

CCC(O)[O:1][N:2](C)[CH2:3][Br:4]>>CCC(O)[O:1][CH2:3][N:2](C)[Br:4]
broken O1–N2, C3–Br4; formed O1–C3, N2–Br4
barrier 216 kJ/mol, ΔE = -28 kJ/mol

CCC(O)[O:1][N:2](C)[CH2:3]Br>>C/[N:2]=[CH:3]/Br.CCC(O)[OH:1]
broken O1–N2, C3–H4; formed O1–H4
barrier 261 kJ/mol, ΔE = -62 kJ/mol

CCC(O)[O:1][N:2](CBr)[CH3:3]>>BrC[N:2]=[CH2:3].CCC(O)[OH:1]
broken O1–N2, C3–H4; formed O1–H4
barrier 275 kJ/mol, ΔE = -63 kJ/mol